Isomers by computed energy, kJ/mol (electronic energies, gas phase; best shapes found; ±2 kJ/mol)

C/C(=C\N)C(C)(C)Cl < C=C(C)C(C)(Cl)CN < C=C(Cl)CC(C)CN < C[C@]1(CN)C[C@@]1(C)Cl
0, 25, 38, 57

C=N/C=C\C(=C)C < CC(C)=C1C=NC1 < CC#C/C=N\CC < C=NC=C=C(C)C < C/N=C\C1=C(C)C1
0, 20, 48, 59, 126

N/C=[NH+]\C(=S)[S-] < NC1NC(=S)S1 < NC1N=C(S)S1
0, 2, 54

CCOC(F)(C=N)NC=O < CCOC(F)(C=N)/N=C\O < CCOC1(F)CNOC=N1
0, 28, 142

CC1=C(C)C(F)CC1 < C=C1CC[C@H](C)[C@@H]1F < C=C(C)C(F)C(=C)C < C=C1CCC1(C)CF < C[C@]12CC[C@@]1(C)[C@H]2F
0, 30, 88, 116, 137

CCC(C)(N)NC=N < CCC(C)(N)/N=C/N ≈ CCC(C)(N)/N=C\N < CCC(C)([NH3+])/N=C\[NH-]
0, 4, 4, 159